Lowest calculated barriers found (electronic energies, gas phase; relative to separate molecules; ±0.6 kcal/mol)

Start: CP(C)CN=C=O.Cl
- CP(C)CNC(=O)Cl: barrier 20.2 kcal/mol, ΔE -15.9 kcal/mol  (addition)
- CP(C)C/N=C(/O)Cl: barrier 27.5 kcal/mol, ΔE +2.6 kcal/mol  (addition)